Computed reactions, easiest found (electronic energies, gas phase; relative to separate molecules; from a machine-learned potential, ±0.04 eV)

Start: Brc1ccncc1.COC(C)C=O
- CO[C@H](C)[C@H]1O[C@H]2C=N[C@@H]1C=C2Br: ΔE 0.62 eV, Ea = 1.76 eV
- CO[C@H](C)[C@H]1OC2(Br)C=CN1C=C2: ΔE 1.38 eV, Ea = 2.13 eV
- CO[C@H](C)C(=O)[C@@H]1C=C(Br)CC=N1: ΔE 0.12 eV, Ea = 2.38 eV
- C[C@H](C=O)OC[C@@H]1C=C(Br)CC=N1: ΔE 0.21 eV, Ea = 3.18 eV
- CO[C@H](C=O)C[C@H]1C=NCC=C1Br: ΔE 0.42 eV, Ea = 3.22 eV
- CO[C@H](C=O)C[C@@H]1C=C(Br)CC=N1: ΔE 0.36 eV, Ea = 3.23 eV